Lowest calculated barriers found (gas phase, electronic energies; products apart; closed-shell steps only)

{
 "reactant": "NC/C=C/CC=O",
 "reactions_ev": [
  {
   "product": "N/C=C\\[C@@H]1C[C@@H]1O",
   "barrier": 2.23,
   "reaction_energy": 0.48,
   "error": 0.02
  },
  {
   "product": "NC/C=C/C=C/O",
   "barrier": 2.88,
   "reaction_energy": 0.16,
   "error": 0.02,
   "type": "[1,3] hydrogen shift"
  },
  {
   "product": "[NH3+]C/[C-]=C/CC=O",
   "barrier": 3.0,
   "reaction_energy": 2.93,
   "error": 0.02,
   "type": "[1,3] hydrogen shift"
  },
  {
   "product": "C=C/C=C/C=O.N",
   "barrier": 3.01,
   "reaction_energy": 0.37,
   "error": 0.02,
   "type": "loss of ammonia"
  },
  {
   "product": "C=C/C=C\\C=O.N",
   "barrier": 3.12,
   "reaction_energy": 0.4,
   "error": 0.02,
   "type": "loss of ammonia"
  },
  {
   "product": "NC/C=C/C=C\\O",
   "barrier": 3.13,
   "reaction_energy": 0.15,
   "error": 0.02,
   "type": "[1,3] hydrogen shift"
  },
  {
   "product": "N/C=C\\[C@@H]1C[C@H]1O",
   "barrier": 3.16,
   "reaction_energy": 0.5,
   "error": 0.02
  },
  {
   "product": "O=CCCC1CN1",
   "barrier": 3.4,
   "reaction_energy": 0.4,
   "error": 0.02
  }
 ]
}

{
 "reactant": "O=C(O)C/C=C/CCc1ccccc1",
 "reactions_ev": [
  {
   "product": "O=C(O)C/C=C1/CCC2=CCC=CC21",
   "barrier": 3.77,
   "reaction_energy": 0.82,
   "error": 0.03
  }
 ]
}

{
 "reactant": "CS(=O)(=O)C/C=C/C(F)(F)F",
 "reactions_ev": [
  {
   "product": "C=CC(OS(C)=O)C(F)(F)F",
   "barrier": 2.18,
   "reaction_energy": 0.66,
   "error": 0.03,
   "type": "[2,3] sigmatropic shift"
  },
  {
   "product": "CS(=O)(O)=C/C=C/C(F)(F)F",
   "barrier": 2.59,
   "reaction_energy": 1.68,
   "error": 0.03,
   "type": "[1,3] hydrogen shift"
  },
  {
   "product": "C=S(=O)(O)C/C=C/C(F)(F)F",
   "barrier": 2.79,
   "reaction_energy": 2.01,
   "error": 0.03,
   "type": "[1,3] hydrogen shift"
  },
  {
   "product": "CS(=O)(=O)CC=C=C(F)F.F",
   "barrier": 3.89,
   "reaction_energy": 2.05,
   "error": 0.03,
   "type": "loss of hydrogen fluoride"
  }
 ]
}

{
 "reactant": "CP(C)(=O)/C=C\\CCO",
 "reactions_ev": [
  {
   "product": "CP(C)(O)=C/C=C/CO",
   "barrier": 2.02,
   "reaction_energy": 1.48,
   "error": 0.03,
   "type": "[1,5] hydrogen shift"
  },
  {
   "product": "CP(C)(O)=C/C=C\\CO",
   "barrier": 2.21,
   "reaction_energy": 1.52,
   "error": 0.03,
   "type": "[1,5] hydrogen shift"
  },
  {
   "product": "CP(C)(=O)[C@@H]1CC[C@@H]1O",
   "barrier": 3.31,
   "reaction_energy": 0.04,
   "error": 0.03
  }
 ]
}

{
 "reactant": "O=[N+]([O-])C/C=C/CF",
 "reactions_ev": [
  {
   "product": "C=CC(CF)ON=O",
   "barrier": 1.77,
   "reaction_energy": 0.06,
   "error": 0.02,
   "type": "[2,3] sigmatropic shift"
  },
  {
   "product": "O=NOC/C=C/CF",
   "barrier": 2.7,
   "reaction_energy": 0.1,
   "error": 0.02,
   "type": "[1,2] shift of a group"
  },
  {
   "product": "C=C=CCF.O=NO",
   "barrier": 2.74,
   "reaction_energy": 1.24,
   "error": 0.02
  },
  {
   "product": "[O-]/[N+](O)=C\\C=C\\CF",
   "barrier": 2.83,
   "reaction_energy": 0.27,
   "error": 0.02,
   "type": "[1,3] hydrogen shift"
  }
 ]
}

{
 "reactant": "CS(=O)(=O)O/C=C/CBr",
 "reactions_ev": [
  {
   "product": "Br.C=C=COS(C)(=O)=O",
   "barrier": 2.51,
   "reaction_energy": 1.6,
   "error": 0.09,
   "type": "loss of hydrogen bromide"
  },
  {
   "product": "C#CCBr.CS(=O)(=O)O",
   "barrier": 2.55,
   "reaction_energy": 1.28,
   "error": 0.03
  },
  {
   "product": "CS(=O)(=O)C(C=O)CBr",
   "barrier": 2.61,
   "reaction_energy": -0.17,
   "error": 0.03,
   "type": "[1,3] shift of a group"
  },
  {
   "product": "C=S(=O)(O)O/C=C/CBr",
   "barrier": 3.07,
   "reaction_energy": 2.13,
   "error": 0.03,
   "type": "[1,3] hydrogen shift"
  },
  {
   "product": "CS(=O)(O)=C(C=O)CBr",
   "barrier": 3.46,
   "reaction_energy": 1.03,
   "error": 0.03
  }
 ]
}